Computed activation energies (gas phase, no zero-point energy; ±0.7 kcal/mol)

C/[CH:1]=C(/C=N)[N:2](C)[O:3][CH3:4] → C[CH2:1]/C(C=N)=[N:2]/C.[O:3]=[CH2:4] (loss of formaldehyde): broken N2–O3, C4–H5; formed C1–H5; barrier 28.1 kcal/mol